Calculated barriers (electronic energies, gas phase; closed-shell steps only; machine-learned potential)

reactant: COC(=S)CCCO
product: CSC(=O)CCCO
barrier: 214 ± 2 kJ/mol

reactant: COC(=S)CCCO
product: CO/C(S)=C/CCO
barrier: 274 ± 2 kJ/mol

reactant: COC(=S)CCCO
product: C=CCC(=S)OC.O
barrier: 298 ± 2 kJ/mol

reactant: COC(=S)CCCO
product: COC1CCCOS1
barrier: 356 ± 9 kJ/mol

reactant: COC(=S)CCCO
product: CO.OCCC=C=S
barrier: 367 ± 2 kJ/mol

reactant: COC(=S)CCCO
product: C=O.CCC(=S)OC
barrier: 394 ± 2 kJ/mol

* * *

reactant: FCOC(=S)Cc1ccc(Cl)cc1
product: FCO/C(S)=C/c1ccc(Cl)cc1
barrier: 264 ± 4 kJ/mol

reactant: FCOC(=S)Cc1ccc(Cl)cc1
product: O=CF.S=CCc1ccc(Cl)cc1
barrier: 302 ± 4 kJ/mol

reactant: FCOC(=S)Cc1ccc(Cl)cc1
product: FCO[C@]12CC3=C[C@H](S1)C(Cl)=C[C@@H]32
barrier: 342 ± 4 kJ/mol

reactant: FCOC(=S)Cc1ccc(Cl)cc1
product: FCOC(=S)/C=C1/C=CC(Cl)=CC1
barrier: 374 ± 4 kJ/mol

reactant: FCOC(=S)Cc1ccc(Cl)cc1
product: FCOC(=S)C=C1C=CC(Cl)C=C1
barrier: 419 ± 4 kJ/mol

* * *

reactant: COCC(=S)OC
product: COCC(=O)SC
barrier: 213 ± 2 kJ/mol

reactant: COCC(=S)OC
product: C=C(S)OC.C=O
barrier: 232 ± 2 kJ/mol

reactant: COCC(=S)OC
product: C=C(OC)SOC
barrier: 304 ± 2 kJ/mol

reactant: COCC(=S)OC
product: COC1(S)COC1
barrier: 341 ± 2 kJ/mol

reactant: COCC(=S)OC
product: C=O.COCC=S
barrier: 343 ± 2 kJ/mol

reactant: COCC(=S)OC
product: C=O.COC[C]S
barrier: 374 ± 2 kJ/mol

reactant: COCC(=S)OC
product: CO.S=C1COC1
barrier: 388 ± 2 kJ/mol

* * *

reactant: CC(=S)OC[N+](=O)[O-]
product: C=O.CC(=O)SN=O
barrier: 214 ± 2 kJ/mol

reactant: CC(=S)OC[N+](=O)[O-]
product: C=O.CC(=S)ON=O
barrier: 240 ± 2 kJ/mol

reactant: CC(=S)OC[N+](=O)[O-]
product: CC(=S)OCON=O
barrier: 262 ± 2 kJ/mol

reactant: CC(=S)OC[N+](=O)[O-]
product: CC(OCN=O)=S=O
barrier: 269 ± 9 kJ/mol

reactant: CC(=S)OC[N+](=O)[O-]
product: CC(=S)O/C=[N+](\[O-])O
barrier: 277 ± 2 kJ/mol

reactant: CC(=S)OC[N+](=O)[O-]
product: C=C=S.C=O.O=NO
barrier: 299 ± 2 kJ/mol

* * *

reactant: CSCOC(C)=S
product: CSCSC(C)=O
barrier: 158 ± 2 kJ/mol

reactant: CSCOC(C)=S
product: C=O.CSC(C)=S
barrier: 242 ± 2 kJ/mol

reactant: CSCOC(C)=S
product: C=C(S)OCSC
barrier: 273 ± 2 kJ/mol

reactant: CSCOC(C)=S
product: CC1(S)CSCO1
barrier: 309 ± 2 kJ/mol

reactant: CSCOC(C)=S
product: C=C=S.CSCO
barrier: 341 ± 2 kJ/mol

* * *

reactant: N#CCCOC(=S)CC(F)(F)F
product: C=CC#N.O=C(S)CC(F)(F)F
barrier: 203 ± 4 kJ/mol

reactant: N#CCCOC(=S)CC(F)(F)F
product: N#CCCSC(=O)CC(F)(F)F
barrier: 219 ± 4 kJ/mol

reactant: N#CCCOC(=S)CC(F)(F)F
product: C=CC#N.OC(=S)CC(F)(F)F
barrier: 285 ± 4 kJ/mol

reactant: N#CCCOC(=S)CC(F)(F)F
product: FC(F)(F)CC1OCC=C=NS1
barrier: 293 ± 9 kJ/mol

reactant: N#CCCOC(=S)CC(F)(F)F
product: F.N#CCCOC(=S)C=C(F)F
barrier: 303 ± 4 kJ/mol

reactant: N#CCCOC(=S)CC(F)(F)F
product: N=C=CCOC(=S)CC(F)(F)F
barrier: 382 ± 4 kJ/mol